Calculated barriers (electronic energies, gas phase; ±0.8 kcal/mol)

product, barrier (kcal/mol)

Reactions of C=COC(/N=C/NCC)=N/O
CCNC(CC=O)N=C=NO	52.5